Computed reactions, easiest found (electronic energies, gas phase; relative to separate molecules; closed-shell steps only)

# CCN([O-])N(C)[NH+]=O.CSC1=NC1

| product | reaction energy (kJ/mol) | barrier (kJ/mol) |
|---|---|---|
| CCN([O-])N(C)NOCN=C=[S+]C | -29 ± 9 | 220 ± 9 |


# CO/N=C(/F)C#N

| product | reaction energy (kJ/mol) | barrier (kJ/mol) |
|---|---|---|
| CN=C=C(F)N=O | +136 ± 2 | 308 ± 2 |
| N#C/C(F)=N\CO | -152 ± 2 | 359 ± 9 |
| CO/C(C#N)=N/F | +31 ± 2 | 387 ± 3 |


# C=C([SiH3])SC.NSON=C=O

| product | reaction energy (kJ/mol) | barrier (kJ/mol) |
|---|---|---|
| C[S+]1C(=O)N(OSN)C[C-]1[SiH3] | +11 ± 3 | 158 ± 3 |
| CSC(C)[SiH2]NSON=C=O | -187 ± 3 | 202 ± 3 |